Calculated start, saddle point and product (gas phase, no zero-point energy; from a machine-learned potential, ±2 kJ/mol)

C=NC1(SCSC)O/C1=N\O → C=NC(=[S+]\CSC)/C([O-])=N/O (ring opening)

19
reactant, positions in Å
C 1.312 2.734 -0.748
N 1.244 1.535 -0.326
C -0.011 0.889 -0.492
S -0.805 0.371 0.987
C 0.610 -0.375 1.856
S 0.006 -1.469 3.139
C -0.585 -2.823 2.110
O 0.047 -0.140 -1.636
C -0.745 0.951 -1.714
N -1.518 1.519 -2.530
O -1.655 0.820 -3.740
H 0.473 3.249 -1.216
H 2.250 3.262 -0.636
H 1.228 -0.912 1.140
H 1.202 0.398 2.338
H -1.049 -3.545 2.778
H 0.243 -3.297 1.588
H -1.324 -2.467 1.397
H -1.098 0.030 -3.690

19
transition state, 10 kJ/mol above the reactant
C 1.462 2.376 -0.960
N 1.204 1.257 -0.400
C -0.127 0.838 -0.490
S -0.896 0.257 0.897
C 0.495 -0.171 1.994
S -0.083 -1.306 3.252
C -0.334 -2.769 2.231
O -0.254 -0.331 -2.052
C -0.809 0.807 -1.762
N -1.580 1.640 -2.347
O -1.927 1.188 -3.635
H 0.703 2.972 -1.465
H 2.482 2.738 -0.920
H 1.290 -0.597 1.387
H 0.857 0.722 2.495
H -0.688 -3.551 2.897
H 0.601 -3.081 1.773
H -1.083 -2.586 1.466
H -1.486 0.333 -3.757

19
product, -67 kJ/mol relative to the reactant
C 1.936 0.618 -1.466
N 1.159 0.313 -0.498
C -0.163 0.605 -0.515
S -0.941 1.262 0.849
C 0.291 1.036 2.168
S -0.126 -0.307 3.281
C 0.020 -1.695 2.143
O -0.405 0.242 -2.858
C -0.921 0.335 -1.719
N -2.232 0.148 -1.444
O -2.878 -0.119 -2.596
H 1.642 1.288 -2.266
H 2.937 0.203 -1.459
H 1.269 0.902 1.715
H 0.282 1.950 2.757
H -0.205 -2.588 2.718
H 1.028 -1.761 1.741
H -0.702 -1.603 1.334
H -2.162 -0.093 -3.279

Changing bonds at start, saddle and product (Å; atoms numbered as listed): C3–O8 1.54, 1.96, 2.38


C=C(C)C1(O)CS1 → C=C(C)C(=O)CS

15
reactant, positions in Å
C 1.080 -1.330 -0.368
C -0.006 -0.555 -0.386
C -1.307 -0.975 -0.995
C 0.022 0.821 0.186
O -0.254 1.766 -0.796
C 0.921 1.182 1.295
S -0.835 1.059 1.794
H 1.048 -2.326 -0.786
H 2.018 -0.994 0.049
H -2.105 -0.921 -0.253
H -1.247 -1.993 -1.372
H -1.575 -0.309 -1.814
H -0.580 2.556 -0.357
H 1.554 0.418 1.722
H 1.330 2.183 1.287

15
transition state, 98 kJ/mol above the reactant
C 1.095 -1.359 -0.221
C 0.054 -0.560 -0.501
C -1.017 -0.912 -1.489
C -0.035 0.736 0.158
O -0.857 1.574 -0.365
C 0.718 1.179 1.343
S -0.693 1.726 2.380
H 1.198 -2.319 -0.708
H 1.862 -1.072 0.482
H -1.996 -0.876 -1.013
H -0.851 -1.908 -1.889
H -1.033 -0.198 -2.311
H -1.041 2.198 0.447
H 1.275 0.369 1.801
H 1.385 2.005 1.093

15
product, -46 kJ/mol relative to the reactant
C 1.237 -1.198 -0.283
C 0.128 -0.532 -0.625
C -0.661 -0.838 -1.860
C -0.398 0.586 0.210
O -1.402 1.173 -0.138
C 0.358 0.960 1.477
S -0.424 2.283 2.424
H 1.611 -2.001 -0.902
H 1.797 -0.964 0.610
H -1.686 -1.104 -1.602
H -0.206 -1.659 -2.410
H -0.718 0.037 -2.505
H -1.381 2.501 1.511
H 0.445 0.076 2.106
H 1.366 1.262 1.192

Changing bonds at start, saddle and product (Å; atoms numbered as listed): C4–S7 1.84, 2.52, 2.79; O5–H13 0.96, 1.04, 2.12; S7–H13 2.63, 2.02, 1.34


O=C=C(F)NCl → N=C(F)C(=O)Cl ([1,3] shift of a group)

7
reactant, positions in Å
O -0.943 2.181 -0.489
C -0.767 1.094 -0.122
C -0.548 -0.181 0.176
F -1.379 -0.801 1.035
N 0.551 -0.888 -0.241
Cl 2.003 -0.684 0.761
H 0.844 -0.670 -1.182

7
transition state, 60 kJ/mol above the reactant
O 1.705 -0.961 -1.098
C 0.813 -0.749 -0.430
C -0.162 -0.458 0.533
F -1.022 -1.442 0.761
N -0.368 0.739 0.917
Cl -0.710 1.673 -1.317
H 0.372 1.393 0.680

7
product, -240 kJ/mol relative to the reactant
O 0.718 -1.323 -1.361
C 0.457 -0.322 -0.789
C -0.177 -0.264 0.584
F -0.388 -1.486 1.039
N -0.493 0.730 1.272
Cl 0.776 1.271 -1.474
H -0.263 1.587 0.777

Changing bonds at start, saddle and product (Å; atoms numbered as listed): N5–Cl6 1.78, 2.45, 3.07; C2–Cl6 3.41, 3.00, 1.76